O=Cc1ccc(F)cc1 with 8 partners: lowest calculated barriers found (gas phase, electronic energies; relative to separate molecules; machine-learned potential, ±0.8 kcal/mol)

phosphaethene: O=CC1=C[C@H]2PC[C@@H]1C=C2F, barrier 18 kcal/mol, ΔE -8 kcal/mol
phosphine: O/C=C1/C=CC(F)=CC1P, barrier 42 kcal/mol, ΔE 14 kcal/mol
water: O/C=C1/C=CC(F)=CC1O, barrier 40 kcal/mol, ΔE 22 kcal/mol
hydroxylamine: ONC(O)c1ccc(F)cc1, barrier 32 kcal/mol, ΔE -14 kcal/mol
methylamine: CNC(O)c1ccc(F)cc1, barrier 27 kcal/mol, ΔE -10 kcal/mol
acetic acid: CC(=O)OC(O)c1ccc(F)cc1, barrier 12 kcal/mol, ΔE -8 kcal/mol
ammonia: NC(O)c1ccc(F)cc1, barrier 34 kcal/mol, ΔE -7 kcal/mol
formonitrile oxide: Fc1ccc(C2OC=NO2)cc1, barrier 15 kcal/mol, ΔE -31 kcal/mol